Isomers, calculated energies in kJ/mol (gas phase, no zero-point energy; best shapes found)

C=CC1=C(C(=C)Cl)C1 ≈ C=CC1=C(/C=C/Cl)C1 < C=C=C1C/C1=C/CCl < C#CC1=C(CCCl)C1
0, 0, 58 ± 2, 73 ± 2

C=C=CCCC=O < C=C1CC1CC=O < C=COCC1=CC1
0, 25 ± 1, 158 ± 1

COC(CBr)(OC)c1ccccc1 < CO[C@@]1(CBr)OC[C@H]2C=CCC=C21 < COC1(OC)C(Br)C12C=CCC=C2
0, 67 ± 4, 184 ± 4

N#CC1=C(O)[C@H]2S[C@H]2OO1 < N#C[C@@]12OOC=C[C@]1(O)S2 < N#C[C@@]12OO[C@@H](C=C1O)S2 < N=C=C1OOC(C=C=O)S1 < N#CC1(OO)S[C]C=C1O
0, 25 ± 3, 26 ± 3, 120 ± 3, 160 ± 3

CC(C=N)C/C(N)=N/N < CC(N)/C=C/C(N)=N/N < NC/C=C/C/C(N)=N/N < N/N=C(\N)C[C@@H]1C[C@H]1N
0, 22 ± 3, 41 ± 3, 61 ± 3

C[C@@H]1OC(=N)[C@H](C)[C@H]1N < C=C[C@H](N)[C@H](C)C(N)=O < CC1=C(N)O[C@@H](C)[C@@H]1N < CCO/C(N)=C(/C)C=N < C/C=C(\N)OC(C)C=N < C[C@@H]1O[C@@]2(N)N[C@@H]1[C@H]2C < CC(=C=N)[C@@H](N)[C@H](C)O
0, 11 ± 3, 41 ± 3, 96 ± 3, 115 ± 3, 125 ± 3, 138 ± 3